Loss of hydrogen chloride: 12 computed examples (gas phase, no zero-point energy; closed-shell steps only)

(barrier; kcal/mol)
- CC#C[C@H]1O[C@@H]1[C@@](C)(Cl)CC → CC#C[C@H]1O[C@@H]1/C(C)=C/C.Cl: 52.0 ± 0.8
- CC#C[C@H]1O[C@@H]1[C@@](C)(Cl)CC → C=C(CC)[C@H]1O[C@@H]1C#CC.Cl: 51.1 ± 0.8
- CC[C@@H]([C@H](C)N(C)C)[C@H](C)Cl → C/C=C(/CC)C(C)N(C)C.Cl: 55.5 ± 0.8
- COC/C(Cl)=C\S → COCC#CS.Cl: 75.7 ± 0.5
- C#CC(O)C(C)(C)Cl → C#CC(O)=C(C)C.Cl: 54.7 ± 0.6
- C=NC1(Cl)CCCC1=O → C=NC1=CCCC1=O.Cl: 37.7 ± 0.7
- C#CC(O)C(C)(C)Cl → C#CC(C)(C)C=O.Cl: 58.3 ± 0.6
- COC/C(Cl)=C\S → COC=C=CS.Cl: 75.9 ± 0.5
- O=C(F)C(Cl)(Cl)C1CC1 → Cl.O=C(F)C(Cl)=C1CC1: 64.5 ± 2.1
- C=CC(Cl)(NCN)ON → C=C=C(NCN)ON.Cl: 31.5 ± 0.6
- CO[C@H]1NC(C)(C)N[C@]1(C)Cl → COC1NC(C)(C)N=C1C.Cl: 15.8 ± 0.8
- C=CC(C)(CC)OCCl → C=CC1(C)CCCO1.Cl: 62.5 ± 0.6